Computed reactant, transition state and product (gas phase, no zero-point energy; ±3 kJ/mol)

CCCOC(Cl)(C=N)OC → C#N.CCCO[C]OC.Cl

Start (Å)
C 0.97 -0.96 -2.35
C 1.07 -1.72 -1.04
C 0.02 -1.30 -0.04
O 0.28 0.06 0.31
C -0.74 0.75 0.93
Cl -1.19 -0.11 2.51
C -1.98 0.85 0.04
N -3.15 0.43 0.25
O -0.35 2.02 1.19
C 0.93 2.16 1.83
H 1.12 0.10 -2.20
H 1.71 -1.31 -3.07
H -0.02 -1.10 -2.80
H 0.95 -2.79 -1.21
H 2.06 -1.58 -0.60
H 0.07 -1.91 0.87
H -0.98 -1.39 -0.47
H -1.74 1.35 -0.90
H -3.20 -0.01 1.17
H 0.99 3.20 2.12
H 0.98 1.52 2.71
H 1.73 1.91 1.14

Saddle point (Å), 211 kJ/mol above the start
C 0.92 -0.81 -2.39
C 1.05 -1.64 -1.13
C 0.02 -1.29 -0.08
O 0.28 0.04 0.43
C -0.53 1.00 0.05
Cl -1.05 -0.75 3.36
C -2.40 0.73 0.05
N -2.74 0.12 1.01
O -0.21 2.15 0.56
C 0.85 2.23 1.55
H 1.05 0.26 -2.19
H 1.66 -1.10 -3.13
H -0.07 -0.94 -2.84
H 0.93 -2.70 -1.36
H 2.05 -1.53 -0.70
H 0.08 -1.93 0.79
H -0.99 -1.32 -0.48
H -2.79 1.26 -0.81
H -1.86 -0.42 2.35
H 0.86 3.26 1.86
H 0.62 1.56 2.38
H 1.80 1.95 1.09

Product (Å), +148 kJ/mol from the start
C 1.20 -1.00 -1.55
C 1.25 -1.40 -0.08
C 0.21 -0.70 0.75
O 0.50 0.72 0.76
C -0.52 1.52 0.52
Cl -2.15 -3.53 -0.71
C -3.34 0.04 0.07
N -4.04 -0.88 -0.03
O -0.13 2.77 0.56
C 1.24 3.11 0.85
H 1.36 0.07 -1.67
H 1.96 -1.52 -2.12
H 0.23 -1.25 -1.98
H 1.07 -2.47 0.02
H 2.24 -1.20 0.34
H 0.23 -1.02 1.79
H -0.79 -0.84 0.34
H -2.61 0.83 0.18
H -3.07 -2.67 -0.43
H 1.28 4.19 0.84
H 1.53 2.72 1.83
H 1.90 2.69 0.09

Changing bonds at start, saddle and product (Å; atoms numbered as listed): C5–Cl6 1.85, 3.78, 5.45; C5–C7 1.53, 1.89, 3.22; N8–H19 1.02, 1.69, 2.07; Cl6–H19 2.42, 1.33, 1.29


C=CC(CC)(N=C=N)C(=C)F → C=C[C@]1(CC)N(C#N)[C@]1(C)F

Start (Å)
C -2.15 1.23 -0.45
C -0.83 1.13 -0.46
C -0.04 -0.10 -0.07
C 0.50 -0.81 -1.33
C 1.47 -0.01 -2.19
N -0.87 -1.10 0.61
C -1.54 -0.91 1.61
N -2.36 -0.81 2.51
C 1.11 0.29 0.84
C 1.56 -0.33 1.92
F 1.73 1.41 0.42
H -2.80 0.43 -0.11
H -2.63 2.14 -0.77
H -0.23 1.96 -0.81
H 0.97 -1.73 -0.99
H -0.38 -1.10 -1.92
H 2.37 0.25 -1.65
H 1.75 -0.60 -3.06
H 1.02 0.91 -2.55
H -2.05 -0.96 3.46
H 1.09 -1.24 2.26
H 2.41 0.06 2.45

Saddle point (Å), 195 kJ/mol above the start
C -2.17 1.42 -0.85
C -0.86 1.20 -0.74
C -0.28 -0.05 -0.12
C 0.46 -0.90 -1.18
C 1.57 -0.17 -1.93
N -1.28 -0.96 0.46
C -1.60 -0.73 1.66
N -1.63 -0.56 2.85
C 0.66 0.28 0.99
C 1.01 -0.57 2.04
F 0.91 1.56 1.19
H -2.89 0.72 -0.48
H -2.52 2.33 -1.32
H -0.15 1.92 -1.11
H 0.86 -1.78 -0.67
H -0.31 -1.25 -1.86
H 2.32 0.23 -1.24
H 2.07 -0.86 -2.60
H 1.18 0.65 -2.52
H -0.06 -0.55 2.69
H 1.02 -1.63 1.77
H 1.80 -0.22 2.69

Product (Å), +1 kJ/mol from the start
C -1.55 1.42 -1.61
C -1.04 1.28 -0.39
C -0.36 0.06 0.09
C -0.06 -1.05 -0.89
C 1.08 -0.70 -1.84
N -0.82 -0.47 1.45
C -1.81 0.19 2.08
N -2.70 0.68 2.65
C 0.47 0.19 1.32
C 1.69 -0.59 1.67
F 0.54 1.44 1.85
H -1.49 0.64 -2.36
H -2.05 2.34 -1.89
H -1.13 2.09 0.32
H 0.18 -1.95 -0.32
H -0.97 -1.28 -1.44
H 2.00 -0.49 -1.29
H 1.28 -1.53 -2.51
H 0.85 0.18 -2.44
H 1.78 -0.65 2.75
H 1.63 -1.60 1.27
H 2.57 -0.10 1.26

Bond lengths, start to saddle to product (Å; atoms in order): N8–H20 1.01, 1.57, 4.68; N6–C9 2.42, 2.37, 1.46; C10–H20 3.97, 1.26, 1.09


CCC(C)(Br)CC → Br.C/C=C(/C)CC (loss of hydrogen bromide)

Start (Å)
C 0.72 -2.24 0.60
C 0.52 -0.85 1.18
C 0.36 0.29 0.17
C 0.13 1.60 0.90
Br 2.08 0.48 -0.80
C -0.73 -0.01 -0.85
C -1.06 1.12 -1.82
H 0.90 -2.95 1.40
H -0.16 -2.58 0.05
H 1.57 -2.26 -0.07
H 1.35 -0.60 1.84
H -0.39 -0.84 1.80
H 0.15 2.45 0.22
H -0.85 1.57 1.39
H 0.89 1.75 1.66
H -0.45 -0.90 -1.41
H -1.63 -0.27 -0.28
H -1.79 0.78 -2.55
H -0.17 1.44 -2.36
H -1.48 1.98 -1.31

Saddle point (Å), 186 kJ/mol above the start
C 0.28 -2.27 0.83
C 0.44 -0.81 1.20
C -0.09 0.22 0.39
C -0.20 1.59 0.94
Br 2.68 0.57 -0.59
C -0.61 -0.07 -0.97
C -0.70 1.10 -1.93
H 0.80 -2.88 1.57
H -0.76 -2.57 0.80
H 0.73 -2.47 -0.14
H 1.50 -0.44 0.84
H 0.42 -0.57 2.27
H 0.12 2.33 0.23
H -1.27 1.75 1.14
H 0.35 1.69 1.87
H -0.02 -0.88 -1.39
H -1.60 -0.49 -0.77
H -1.08 0.75 -2.89
H 0.30 1.52 -2.09
H -1.36 1.88 -1.57

Product (Å), +77 kJ/mol from the start
C 0.59 -2.20 0.78
C 0.32 -0.79 1.23
C -0.34 0.15 0.53
C -0.56 1.52 1.10
Br 3.15 0.37 -0.79
C -0.92 -0.12 -0.84
C -0.67 0.99 -1.86
H 1.18 -2.73 1.52
H -0.34 -2.76 0.63
H 1.14 -2.23 -0.16
H 1.96 0.16 -0.02
H 0.66 -0.52 2.22
H -0.04 2.28 0.52
H -1.62 1.78 1.08
H -0.21 1.57 2.13
H -0.53 -1.06 -1.22
H -2.00 -0.26 -0.72
H -1.09 0.71 -2.83
H 0.39 1.17 -1.99
H -1.14 1.92 -1.55

Bond lengths, start to saddle to product (Å; atoms in order): C2–H11 1.09, 1.18, 2.27; C3–Br5 1.99, 2.96, 3.74; Br5–H11 2.94, 2.11, 1.43